[1,5] hydrogen shift, calculated barrier and reaction energy (electronic energies, gas phase; closed-shell steps only)

(barrier, reaction energy; kJ/mol)
C/N=C\N1C=NC(=S)C1=O>>C=N/C=[N+]1\CN=C([S-])C1=O  210 ± 3  147 ± 3
C/C=C1/OCCOC1=C=S>>C=CC1=C(C=S)OCCO1  95 ± 3  -72 ± 3
C=C1NCCN(S)C1C>>CC1=[NH+]CCN([S-])C1C  120 ± 3  117 ± 3
C=C(OC)C1=NC1>>CO/C(C)=C1C=N/1  337 ± 2  65 ± 2
C=C=C(C#CC)SC>>C#CC(=C=CC)SC  260 ± 2  12 ± 2
C[C@@]1(N)C(=S)N=N[C@@H]1C=O>>CC1(N)C(S)=NN=C1C=O  286 ± 3  -51 ± 3
COCC1CC[C+]1[Si](C)(C)C>>C[OH+]CC1CC=C1[Si](C)(C)C  10 ± 3  -37 ± 3
CN=C=C(C=C=CN)OC>>C[N+]#CC(C=C=C[NH-])OC  287 ± 3  181 ± 9